Loss of hydrogen chloride, calculated barrier and reaction energy (gas phase, no zero-point energy; products apart, ions in contact; closed-shell steps only; machine-learned potential)

(barrier, reaction energy; kcal/mol)
C=C=C(C(=C)C)C(C)(Cl)NF>>C=C=C(C(=C)C)/C(C)=N/F.Cl  29.3 ± 0.8  1.3 ± 0.8
C/C=C(\CC)C(C)Cl>>C=C/C(=C/C)CC.Cl  48.2 ± 0.6  17.4 ± 0.6
NC1(Cl)C=NO1>>Cl.N=C1C=NO1  24.2 ± 0.4  10.3 ± 0.4
Cl[C@@]12CCN[C@]1(Cl)C2>>Cl.ClC12C=C1CCN2  87.5 ± 0.6  53.9 ± 0.6
O=C1ONC1(Cl)Br>>Cl.O=C1ON=C1Br  50.5 ± 0.5  13.0 ± 0.5
[NH3+]CCCl>>CC=[NH2+].Cl  59.9 ± 0.3  2.2 ± 0.3
CC(Cl)CN=C=O>>C=CCN=C=O.Cl  59.4 ± 0.5  22.1 ± 0.5
CCCCC(Cl)C(=S)C(=O)O>>CCC/C=C/C(=S)C(=O)O.Cl  56.2 ± 0.8  12.8 ± 0.8
CCO[C@@](C)(O)[C@@](C)(O)Cl>>C=C(O)C(C)(O)OCC.Cl  34.0 ± 0.7  22.0 ± 0.7
CC(Cl)CN=C=O>>C/C=C\N=C=O.Cl  59.6 ± 0.5  16.7 ± 0.5
CSC(C)(Cl)C(C)(C)N>>C=C(SC)C(C)(C)N.Cl  30.7 ± 0.7  17.8 ± 0.6
CCCC/C(=N\C)OCCl>>CCC1CO/C(=N/C)C1.Cl  71.8 ± 0.7  1.2 ± 0.7
COC1=CCCCC1(Cl)CO>>COC1=C(CO)CCC=C1.Cl  47.9 ± 0.8  22.5 ± 0.8